Lowest calculated barriers found (gas phase, electronic energies; reactants and products apart; machine-learned potential)

# CC1C=C=C(O)N(C)N1CO

| product | barrier (kcal/mol) | reaction energy (kcal/mol) | kind |
|---|---|---|---|
| CC1C=CC(=O)N(C)N1CO | 19.7 ± 0.8 | -52.7 ± 0.8 | [1,3] hydrogen shift |
| C[C@@H]1C=C[C@]2(O)OCN1N2C | 32.3 ± 0.8 | -39.0 ± 0.8 |  |
| C#C/C(O)=N/C.C/C=N\CO | 36.0 ± 0.8 | -2.3 ± 0.8 | retro-[4+2] cycloaddition |
| C=O.CC1C=C=C(O)N(C)N1 | 46.3 ± 0.8 | 18.6 ± 0.8 | loss of formaldehyde |

* * *

# C#[N+][O-].CS(=O)(=O)/C=C\C#N

| product | barrier (kcal/mol) | reaction energy (kcal/mol) | kind |
|---|---|---|---|
| CS(=O)(=O)[C@@H]1ON=C[C@@H]1C#N | 12.9 ± 0.8 | -41.8 ± 0.8 | [3+2] cycloaddition |
| CS(=O)(=O)/C=C\c1ncno1 | 13.6 ± 0.8 | -54.4 ± 0.8 | [3+2] cycloaddition |
| CS1(=O)(/C=C\C#N)OC=NO1 | 28.2 ± 0.8 | 5.6 ± 0.8 | [3+2] cycloaddition |
| C#N.CS(=O)(=O)[C@@H]1O[C@@H]1C#N | 48.1 ± 0.8 | -32.7 ± 0.8 |  |

* * *

# N#C/C=C\CCl.[SiH4]

| product | barrier (kcal/mol) | reaction energy (kcal/mol) | kind |
|---|---|---|---|
| [SiH3]N=C=CCCCl | 47.1 ± 0.5 | -19.8 ± 0.5 | addition |
| [SiH3]/N=C/C=C\CCl | 53.1 ± 0.5 | -20.7 ± 0.5 | addition |
| N=C=CC([SiH3])CCl | 59.7 ± 0.5 | -3.0 ± 0.5 | addition |

* * *

# CO/N=C(\N=O)C1=CON1C

| product | barrier (kcal/mol) | reaction energy (kcal/mol) | kind |
|---|---|---|---|
| C/N=C(C=O)\C(N=O)=N\OC | 18.3 ± 2.2 | -49.2 ± 2.1 | ring opening |
| C/N=C(C=O)/C(N=O)=N/OC | 22.6 ± 2.1 | -44.6 ± 2.1 | ring opening |

* * *

# CN(C)/C=C/C#N.Cl

| product | barrier (kcal/mol) | reaction energy (kcal/mol) | kind |
|---|---|---|---|
| CN(C)C(Cl)CC#N | 10.4 ± 0.6 | -13.4 ± 0.6 | addition |
| CN(C)C(Cl)C=C=N | 20.5 ± 0.6 | 13.0 ± 0.6 | addition |
| CN(C)/C=C/C(=N)Cl | 21.4 ± 0.6 | -5.0 ± 0.6 | addition |
| CN(C)CC(Cl)C#N | 58.8 ± 0.6 | -0.6 ± 0.6 | addition |

* * *

# C=C(C)/C=C\C#N.S

| product | barrier (kcal/mol) | reaction energy (kcal/mol) | kind |
|---|---|---|---|
| C/C(=C/CC#N)CS | 35.7 ± 0.6 | -15.6 ± 0.6 | addition |
| CC(C)=CC(S)C#N | 37.5 ± 0.6 | -13.5 ± 0.6 | addition |
| CC(C)(S)/C=C\C#N | 40.5 ± 2.1 | -16.6 ± 0.6 | addition |
| C=C(C)/C=C\C(=N)S | 46.8 ± 0.6 | -2.3 ± 0.6 | addition |
| C/C(=C\CC#N)CS | 54.5 ± 0.6 | -15.1 ± 0.6 | addition |